[R]C1CN1: calculated barriers against R (electronic energies, gas phase; closed-shell steps only; lowest routes found)

R = tert-butyl: CC(C)(C)C1CN1 → CC(=N)C(C)(C)C

| R | barrier (kJ/mol) | reaction energy (kJ/mol) |
|---|---|---|
| cyanomethyl | 264 ± 9 | -84 ± 2 |
| chloromethyl | 266 ± 9 | -84 ± 1 |
| tert-butyl | 261 ± 9 | -81 ± 2 |
| fluoro | 251 ± 9 | -126 ± 1 |
| isopropenyl | 271 ± 9 | -96 ± 2 |
| trifluoromethoxy | 274 ± 9 | -111 ± 2 |
| ethyl | 257 ± 9 | -88 ± 1 |